Calculated reactions (electronic energies, gas phase; closed-shell steps only)

Reactant: COC[C@H](C)C[C@H](Cl)N(C)O
Product: C/N=C(\Cl)CC(C)COC.O
Barrier: 2.85 ± 0.03 eV

Reactant: COC[C@H](C)C[C@H](Cl)N(C)O
Product: C/N=C(/Cl)CC(C)COC.O
Barrier: 2.89 ± 0.03 eV

Reactant: COC[C@H](C)C[C@H](Cl)N(C)O
Product: CN[C@@H](Cl)C[C@@H](CO)COC
Barrier: 3.86 ± 0.09 eV

Reactant: COC[C@H](C)C[C@H](Cl)N(C)O
Product: CN=O.COCC(C)CCCl
Barrier: 5.01 ± 0.03 eV